[R]C1C=C(S)C1 (ring opening): calculated barriers for 7 substituents R (gas phase, no zero-point energy; lowest routes found; ±2 kJ/mol)

R = bromo: SC1=CC(Br)C1 → C=C(S)/C=C/Br

R,barrier / kJ/mol,reaction energy / kJ/mol
methoxy,107,-45
2-furyl,116,-53
bromo,134,-21
tert-butyl,136,-37
oxiranyl,139,-38
carboxymethyl,143,-32
H,144,-35